Calculated relative energies of isomers, kJ/mol (electronic energies, gas phase; best shapes found; ±3 kJ/mol)

| isomer | energy |
|---|---|
| O=CCNC(=O)CCCl | 0 |
| OC1CN=C(CCCl)O1 | 24 |
| O=C(CCCl)N/C=C/O | 42 |
| O=CC/N=C(/O)CCCl | 63 |